Easiest reactions found, calculated (gas phase, no zero-point energy; products apart; machine-learned potential, ±9 kJ/mol)

Reactant: NCCC(F)(N=S)C(=O)F
Product: C=CN.O=C(F)/C(F)=N/S
Barrier: 109 kJ/mol
Reaction energy: -1 kJ/mol

Reactant: NCCC(F)(N=S)C(=O)F
Product: [NH2+]=CCC(F)(N[S-])C(=O)F
Barrier: 140 kJ/mol
Reaction energy: 61 kJ/mol

Reactant: NCCC(F)(N=S)C(=O)F
Product: O[C@@]1(F)NCC[C@]1(F)N=S
Barrier: 144 kJ/mol
Reaction energy: -21 kJ/mol

Reactant: NCCC(F)(N=S)C(=O)F
Product: NCC/C(F)=N\SC(=O)F
Barrier: 189 kJ/mol
Reaction energy: -111 kJ/mol

Reactant: NCCC(F)(N=S)C(=O)F
Product: N/C=C\C(F)(NS)C(=O)F
Barrier: 202 kJ/mol
Reaction energy: -96 kJ/mol

Reactant: NCCC(F)(N=S)C(=O)F
Product: [NH3+]C[CH-]C(F)(N=S)C(=O)F
Barrier: 237 kJ/mol
Reaction energy: 136 kJ/mol